Easiest reactions found, calculated (electronic energies, gas phase; machine-learned potential, ±0.03 eV)

From CC(N)=C=C(C)/C(C)=N/N
→ CC1=C(C)N(N)/C1=C(/C)N: Ea = 1.51 eV   ΔE 0.32 eV  (ring closure (ring of 4))
→ C=C(N)/C=C(C)\C(C)=N\N: Ea = 2.65 eV   ΔE -0.44 eV  ([1,3] hydrogen shift)